Computed activation energies (gas phase, no zero-point energy; relative to separate molecules; closed-shell steps only; machine-learned potential)

reactant: CC1CCCN1CCS
product: C=CN1CCCC1C.S
barrier: 3.26 ± 0.03 eV

reactant: CC1CCCN1CCS
product: C=S.CC1CCCN1C
barrier: 3.38 ± 0.03 eV

reactant: COC(=O)C(Cl)CC=O
product: CO[C@]1(O)OC=C[C@@H]1Cl
barrier: 2.07 ± 0.03 eV

reactant: COC(=O)C(Cl)CC=O
product: COC1=C(Cl)CC(O)O1
barrier: 2.33 ± 0.03 eV

reactant: COC(=O)C(Cl)CC=O
product: COC(=O)/C=C/C=O.Cl
barrier: 2.64 ± 0.03 eV

reactant: COC(=O)C(Cl)CC=O
product: COC(=O)/C=C\C=O.Cl
barrier: 2.97 ± 0.03 eV

reactant: COC(=O)C(Cl)CC=O
product: COC(=O)C(Cl)/C=C/O
barrier: 2.97 ± 0.03 eV

reactant: COC(=O)C(Cl)CC=O
product: CO/C(O)=C(\Cl)CC=O
barrier: 3.26 ± 0.03 eV

reactant: COC(=O)C(Cl)CC=O
product: CO.O=C=C(Cl)CC=O
barrier: 3.53 ± 0.03 eV

reactant: COC(=O)C(Cl)CC=O
product: COC(CC=O)C(=O)Cl
barrier: 3.75 ± 0.03 eV

reactant: COC(=O)C(Cl)CC=O
product: C=O.O=CCC(Cl)[C]O
barrier: 4.68 ± 0.03 eV

reactant: COP1CC1N.O=C(F)/C=C\F
product: COP1CC1NC(=O)/C=C\F.F
barrier: 0.93 ± 0.04 eV

reactant: COP1CC1N.O=C(F)/C=C\F
product: N[C@H]1CP1OC[C@H](F)/C=C(\O)F
barrier: 2.52 ± 0.04 eV

reactant: COP1CC1N.O=C(F)/C=C\F
product: C[C@H](C(=O)F)[C@H](F)OP1C[C@H]1N
barrier: 2.67 ± 0.04 eV

reactant: COP1CC1N.O=C(F)/C=C\F
product: N[C@H]1CP1OC[C@H](F)CC(=O)F
barrier: 3.24 ± 0.04 eV

reactant: O=C1C[C@]2(Cl)CN=C=C[Si@@H]2O1
product: Cl.O=C1C=C2CN=C=C[SiH]2O1
barrier: 2.55 ± 0.03 eV

reactant: O=C1C[C@]2(Cl)CN=C=C[Si@@H]2O1
product: Cl.O=C1CC2=CN=C=C[SiH]2O1
barrier: 2.84 ± 0.03 eV

reactant: O=C1C[C@]2(Cl)CN=C=C[Si@@H]2O1
product: O=C=C[C@]1(Cl)CN=C=C[Si@@H]1O
barrier: 2.96 ± 0.03 eV

reactant: O=C1C[C@]2(Cl)CN=C=C[Si@@H]2O1
product: OC1=C[C@]2(Cl)CN=C=C[Si@@H]2O1
barrier: 3.16 ± 0.03 eV

reactant: C#[N+][O-].C=C(C)CCCl
product: CC1(CCCl)CC=NO1
barrier: 0.51 ± 0.03 eV

reactant: C#[N+][O-].C=C(C)CCCl
product: C#N.CC1(CCCl)CO1
barrier: 2.15 ± 0.03 eV

reactant: C#[N+][O-].C=C(C)CCCl
product: C=C(C)CCO/N=C\Cl
barrier: 2.36 ± 0.03 eV

reactant: C#CC(Cl)CC(=O)O
product: C#C/C=C/C(=O)O.Cl
barrier: 2.42 ± 0.02 eV

reactant: C#CC(Cl)CC(=O)O
product: C=C1OC(=O)CC1Cl
barrier: 3.14 ± 0.02 eV

reactant: C#CC(Cl)CC(=O)O
product: C#CC(Cl)C=C(O)O
barrier: 3.26 ± 0.02 eV

reactant: C#CC(Cl)CC(=O)O
product: C#CC(C)Cl.O=C=O
barrier: 3.30 ± 0.02 eV

reactant: C#CC(Cl)CC(=O)O
product: C#CC(CCl)C(=O)O
barrier: 3.63 ± 0.03 eV

reactant: CO.NC(=O)CCCl
product: COC(N)(O)CCCl
barrier: 1.67 ± 0.02 eV

reactant: CO.NC(=O)CCCl
product: C=O.CCC(N)=O.Cl
barrier: 2.95 ± 0.03 eV

reactant: CO.NC(=O)CCCl
product: CCCl.COC(N)=O
barrier: 3.33 ± 0.02 eV

reactant: CO.NC(=O)CCCl
product: NC(O)(CO)CCCl
barrier: 3.50 ± 0.02 eV

reactant: C=[N+]([O-])CPC(=O)Cl
product: O=C1ON(CCl)CP1
barrier: 0.93 ± 0.02 eV

reactant: C=[N+]([O-])CPC(=O)Cl
product: C[N+](=O)C/P=C(\[O-])Cl
barrier: 1.62 ± 0.02 eV

reactant: C=[N+]([O-])CPC(=O)Cl
product: C=[N+]([O-])CP=C=O.Cl
barrier: 1.72 ± 0.02 eV

reactant: B.CCCl
product: BCCCl.[H][H]
barrier: 0.79 ± 0.01 eV

reactant: CC(C)(NO)C(N)=O
product: CC(C)(NO)C(=N)O
barrier: 2.01 ± 0.02 eV

reactant: CC(C)(NO)C(N)=O
product: CC1(C)NOC1(N)O
barrier: 2.14 ± 0.02 eV

reactant: CC(C)(NO)C(N)=O
product: CC1(C)N(O)C1(N)O
barrier: 2.50 ± 0.02 eV

reactant: CC(C)(NO)C(N)=O
product: CC(C)=N.NC(=O)O
barrier: 2.81 ± 0.02 eV

reactant: CC(C)(NO)C(N)=O
product: CNC(C)(O)C(N)=O
barrier: 3.79 ± 0.03 eV

reactant: C#CC(=S)CC.NC#CPO
product: C=C=C(S)CC.N=C=C=PO
barrier: 0.48 ± 0.04 eV

reactant: C#CC(=S)CC.NC#CPO
product: CCC([S-])=C=CC(=C=[NH2+])PO
barrier: 0.83 ± 0.03 eV

reactant: C#CC(=S)CC.NC#CPO
product: CCC1=C=CC(PO)=C(N)S1
barrier: 0.89 ± 0.03 eV

reactant: C#CC(=S)CC.NC#CPO
product: C#CC(S)(CC)C(N)=C=PO
barrier: 1.09 ± 0.09 eV

reactant: C#CC(=S)CC.NC#CPO
product: C#CC(S)(CC)NC#CPO
barrier: 1.20 ± 0.03 eV

reactant: CBC.ClCCc1ccco1
product: CB(C)[C@H]1C=C[C@H](CCCl)O1
barrier: 1.18 ± 0.03 eV

reactant: CBC.ClCCc1ccco1
product: CB(C)Cl.CCc1ccco1
barrier: 2.06 ± 0.03 eV

reactant: CBC.ClCCc1ccco1
product: CBCC1(CCCl)C=CCO1
barrier: 2.63 ± 0.09 eV